Loss of carbon dioxide: 5 computed examples (electronic energies, gas phase; products apart, ions in contact; closed-shell steps only; ±0.5 kcal/mol)

barrier, reaction energy in kcal/mol
C=C=C=NOC(=O)NC → C=C(C#N)NC.O=C=O: 21, -79
C=COC(Cl)(/C=C/C)OC=O → C=CO/C(Cl)=C\CC.O=C=O: 49, -20
[NH2+]=CC(=O)O → C=[NH2+].O=C=O: 64, -17
C[C@H]1C[C@@](C)(C(=O)O)C1(C)C → C[C@H]1C[C@H](C)C1(C)C.O=C=O: 74, -2
O=C(O)C1CC=CC1 → C1=CCCC1.O=C=O: 77, -4